Calculated barriers (gas phase, electronic energies; relative to separate molecules; closed-shell steps only; from a machine-learned potential)

Reactions of C=C=C1CC1(O)SCO
- CC#CCC(=O)SCO: Ea = 27.5 ± 0.6 kcal/mol
- C=C=C(C)C(=O)SCO: Ea = 41.3 ± 2.1 kcal/mol
- C=CC1=C(O)C1.OC=S: Ea = 48.5 ± 0.7 kcal/mol
- C=C=C1CC1=O.OCS: Ea = 54.1 ± 0.7 kcal/mol
- C=C=C1CC1(O)S.C=O: Ea = 56.7 ± 0.6 kcal/mol

---

Reactions of NOC/C(N)=C/F
- [NH-]OCC(=[NH2+])CF: Ea = 46.1 ± 0.5 kcal/mol

---

Reactions of C[C@H]1NO[C@@H]1Cl
- CC=N.O=CCl: Ea = 38.4 ± 2.0 kcal/mol
- CC1=CON1.Cl: Ea = 51.2 ± 0.4 kcal/mol

---

Reactions of CC(C)(S)CO.O/C=C\Cl
- CC(C)(CO)SC(Cl)CO: Ea = 55.4 ± 0.8 kcal/mol

---

Reactions of CCC[C@H]1CN[C@H]1O
- CCCC(C=O)CN: Ea = 38.7 ± 0.6 kcal/mol

---

Reactions of C#CC(Cl)CO.C=C1OC1ON
- C[C@]1(C=C=C(Cl)CO)O[C@@H]1ON: Ea = 35.0 ± 0.9 kcal/mol

---

Reactions of C=CNC(=C)Br.SC1=CC1
- C=C/N=C(/C)Br.SC1=CC1: Ea = 15.0 ± 0.7 kcal/mol
- C=C/N=C(\Br)CC1(S)CC1: Ea = 16.6 ± 0.7 kcal/mol
- C=C(Br)N[C@H](C)[C@@H]1CC1=S: Ea = 16.9 ± 0.7 kcal/mol
- C=CN[C@](C)(Br)[C@H]1CC1=S: Ea = 18.0 ± 0.7 kcal/mol

---

Reactions of N[C@]1(CO)C[C@H]1C=O
- N/C(=C/O)C/C=C\O: Ea = 27.6 ± 0.6 kcal/mol
- N=C(CO)CCC=O: Ea = 43.1 ± 0.6 kcal/mol
- N/C(=C/O)C/C=C/O: Ea = 53.2 ± 0.6 kcal/mol
- N=C(CO)C/C=C/O: Ea = 58.2 ± 0.6 kcal/mol
- CC(N)(C=C=O)CO: Ea = 65.9 ± 2.1 kcal/mol
- NC1(CO)C/C1=C/O: Ea = 72.0 ± 0.6 kcal/mol
- CC(C=O)C(=N)CO: Ea = 86.7 ± 0.6 kcal/mol

---

Reactions of C=C(N)[C@]1(O)SC[C@@H]1O
- C/C(N)=C(/O)SCC=O: Ea = 29.0 ± 0.6 kcal/mol
- C=C(N)C(=O)C(O)CS: Ea = 36.2 ± 0.7 kcal/mol
- C/C(N)=C(/O)C(O)C=S: Ea = 63.6 ± 2.1 kcal/mol
- C=C([NH-])C1=[S+]CC1O.O: Ea = 65.7 ± 0.7 kcal/mol
- C=C(N)C(=O)SCCO: Ea = 81.1 ± 0.6 kcal/mol

---

Reactions of C[C@H]1[C@H](Cl)O[C@H](N)P1C
- C[C@@H]([C@@H](O)Cl)P(C)C=N: Ea = 47.1 ± 0.6 kcal/mol

---

Reactions of CC(C)(Br)OCS
- Br.C=C(C)OCS: Ea = 31.5 ± 0.5 kcal/mol
- C=S.CC(C)(O)Br: Ea = 44.2 ± 0.5 kcal/mol
- CC(CBr)OCS: Ea = 64.2 ± 0.5 kcal/mol

---

Reactions of NC1(N)C(F)CC=C2CN21
- N=C(N)C(F)C/C=C1/CN1: Ea = 37.6 ± 0.7 kcal/mol
- N=C(N)C(F)CCC1=NC1: Ea = 47.6 ± 0.7 kcal/mol
- N.N=C1C(F)CC=C2CN12: Ea = 60.6 ± 0.7 kcal/mol
- NC1(N)N=CC=CCC1F: Ea = 76.2 ± 0.7 kcal/mol